Calculated start, saddle point and product (gas phase, no zero-point energy; ±0.7 kcal/mol)

CCC/C=C(/SC)C(=N)P → CCC/C=C(\C#N)SC.P

Reactant (Å):
C -1.005 3.565 0.702
C -0.006 2.426 0.844
C 0.014 1.522 -0.391
C 1.045 0.446 -0.276
C 0.790 -0.862 -0.164
S 2.084 -2.006 0.198
C 1.843 -3.222 -1.115
C -0.590 -1.424 -0.160
N -1.131 -1.778 -1.260
P -1.395 -1.434 1.503
H -1.013 4.198 1.587
H -2.014 3.180 0.556
H -0.760 4.191 -0.156
H -0.250 1.822 1.719
H 0.995 2.828 1.011
H 0.234 2.132 -1.272
H -0.975 1.090 -0.547
H 2.085 0.758 -0.236
H 2.598 -3.988 -0.954
H 0.854 -3.667 -1.057
H 1.985 -2.763 -2.089
H -2.068 -2.151 -1.104
H -0.346 -2.089 2.177
H -2.166 -2.602 1.310

Transition state (Å), 55.9 kcal/mol above it:
C -0.612 3.547 0.731
C 0.337 2.360 0.757
C 0.253 1.541 -0.533
C 1.215 0.401 -0.523
C 0.862 -0.895 -0.418
S 2.041 -2.176 -0.139
C 1.565 -3.349 -1.426
C -0.498 -1.310 -0.399
N -1.488 -1.825 -0.835
P -2.011 -1.336 1.738
H -0.549 4.125 1.651
H -1.644 3.214 0.615
H -0.381 4.213 -0.101
H 0.102 1.707 1.601
H 1.364 2.705 0.897
H 0.473 2.191 -1.384
H -0.768 1.174 -0.660
H 2.274 0.624 -0.539
H 2.217 -4.210 -1.301
H 0.532 -3.662 -1.301
H 1.714 -2.919 -2.413
H -2.333 -1.874 -0.037
H -2.498 -1.486 3.070
H -1.358 -2.590 1.774

Product (Å), at 1.2 kcal/mol:
C -0.685 3.362 0.737
C 0.312 2.214 0.757
C 0.296 1.431 -0.557
C 1.281 0.311 -0.545
C 0.980 -0.993 -0.657
S 2.184 -2.256 -0.403
C 1.775 -3.381 -1.752
C -0.364 -1.432 -0.886
N -1.429 -1.840 -1.098
P -2.106 -0.804 2.140
H -0.670 3.914 1.675
H -1.697 2.988 0.584
H -0.461 4.061 -0.069
H 0.073 1.532 1.575
H 1.320 2.593 0.939
H 0.546 2.111 -1.376
H -0.709 1.050 -0.747
H 2.324 0.563 -0.389
H 2.439 -4.234 -1.642
H 0.744 -3.717 -1.670
H 1.946 -2.911 -2.716
H -3.161 -1.337 1.373
H -2.747 -1.038 3.376
H -1.385 -2.015 2.177

Bond lengths, start to saddle to product (Å; atoms in order): C8-P10 1.85, 2.62, 3.55; N9-H22 1.02, 1.16, 3.06; P10-H22 2.79, 1.88, 1.41


Cc1cssc1=N → CC1(C=S)NC1=S ([3,3] sigmatropic shift)

Reactant (Å):
C 0.382 -0.965 0.963
C 0.158 -0.051 -0.198
C 0.764 -0.172 -1.390
S 0.418 0.953 -2.656
S -0.916 2.046 -1.522
C -0.787 1.058 -0.053
N -1.503 1.396 0.947
H -0.554 -1.431 1.274
H 0.779 -0.416 1.818
H 1.086 -1.753 0.705
H 1.476 -0.948 -1.635
H -1.345 0.764 1.728

Transition state (Å), 83.1 kcal/mol above it:
C -0.083 -1.210 0.875
C -0.098 -0.045 -0.066
C 0.776 0.070 -1.146
S 0.514 1.284 -2.325
S -1.379 1.787 -1.609
C -1.120 1.075 0.014
N -0.012 1.548 0.651
H -0.740 -1.991 0.494
H -0.459 -0.921 1.855
H 0.920 -1.618 0.991
H 1.586 -0.625 -1.331
H 0.051 1.124 1.577

Product (Å), at 46.6 kcal/mol:
C -0.069 -1.008 0.874
C 0.067 0.108 -0.130
C 0.826 -0.220 -1.362
S 1.939 0.705 -2.071
S -2.554 1.520 -0.366
C -1.017 1.129 -0.151
N 0.181 1.511 0.327
H -0.452 -1.903 0.387
H -0.761 -0.730 1.666
H 0.901 -1.246 1.310
H 0.560 -1.187 -1.786
H 0.337 1.801 1.282

Bond lengths, start to saddle to product (Å; atoms in order): S4-S5 2.06, 2.09, 4.87; C2-N7 2.48, 1.75, 1.48


COP(=O)([O-])OCCC#N → COP1(=O)OCCO1.[C-]#N (loss of cyanide)

Reactant (Å):
C -0.334 0.916 1.077
O 0.419 1.374 -0.020
P 0.687 0.309 -1.229
O 1.326 1.042 -2.333
O -0.530 -0.525 -1.412
O 1.794 -0.601 -0.435
C 2.145 -1.804 -1.086
C -1.828 1.036 0.766
C -2.649 0.680 1.919
N -3.277 0.405 2.851
H -0.076 1.541 1.933
H -0.093 -0.121 1.316
H 1.256 -2.403 -1.296
H 2.810 -2.356 -0.422
H 2.664 -1.601 -2.025
H -2.055 2.060 0.474
H -2.040 0.375 -0.076

Transition state (Å), 52.9 kcal/mol above it:
C -0.251 0.952 1.246
O 0.833 1.159 0.331
P 0.713 0.324 -1.017
O 1.353 0.958 -2.172
O -0.777 0.002 -1.045
O 1.507 -1.019 -0.607
C 2.092 -1.789 -1.643
C -1.531 0.524 0.532
C -2.643 1.015 2.354
N -3.349 1.283 3.248
H -0.404 1.893 1.758
H 0.029 0.190 1.972
H 1.338 -2.396 -2.146
H 2.827 -2.444 -1.181
H 2.576 -1.140 -2.372
H -2.149 1.265 0.063
H -1.946 -0.449 0.685

Product (Å), at 38.6 kcal/mol:
C -0.256 0.931 1.120
O 0.862 1.302 0.255
P 0.824 0.427 -1.047
O 1.333 0.999 -2.286
O -0.703 0.022 -1.037
O 1.623 -0.877 -0.607
C 2.047 -1.782 -1.623
C -1.371 0.501 0.171
C -2.722 0.842 2.903
N -3.447 1.070 3.800
H -0.528 1.787 1.717
H 0.060 0.118 1.767
H 1.191 -2.304 -2.051
H 2.706 -2.500 -1.145
H 2.576 -1.246 -2.408
H -2.007 1.334 -0.111
H -1.972 -0.294 0.587

Bond lengths, start to saddle to product (Å; atoms in order): C8-C9 1.46, 2.19, 3.07; O5-C8 2.98, 1.82, 1.46